Substituent effects on [R]C=O with 1,3-butadiene ([4+2] cycloaddition), calculated (gas phase, electronic energies; relative to separate molecules; lowest routes found; machine-learned potential)

R = dimethylphosphino: C=CC=C.CP(C)C=O → CP(C)C1CC=CCO1

| R | barrier (kcal/mol) | reaction energy (kcal/mol) |
|---|---|---|
| carboxy | 20.6 ± 0.4 | -27.7 ± 0.4 |
| chloromethyl | 22.5 ± 0.6 | -27.6 ± 0.6 |
| H | 23.6 ± 0.3 | -28.5 ± 0.2 |
| carboxymethyl | 23.8 ± 0.4 | -27.3 ± 0.4 |
| 4-pyridyl | 25.6 ± 0.8 | -23.5 ± 0.8 |
| dimethylphosphino | 27.6 ± 0.6 | -24.2 ± 0.6 |